Calculated relative energies of isomers, eV (electronic energies, gas phase; best shapes found)

CSC(=S)CC/C=C/CS < CS[C@H]1CSC[C@@H]2C[C@H]2S1 ≈ CS[C@@H]1CSC[C@@H]2C[C@H]2S1 < C=C(SC)SC(C)/C=C/S < C=C(SC)S[C@@H]1C[C@H]1CS
0.00, 0.43 ± 0.03, 0.43 ± 0.03, 0.51 ± 0.03, 0.80 ± 0.03

C=CC(O)CCOC < COC/C=C/CCO < COCC/C=C/CO < COCCC1CCO1
0.00, 0.03 ± 0.01, 0.04 ± 0.01, 0.37 ± 0.01